Calculated relative energies of isomers, kcal/mol (gas phase, electronic energies; best shapes found; machine-learned potential)

C1=CCCN=C1 < C1=CCNC=C1 < C=C/C=C\C=N < C1=CC2CN2C1 < C1=CCC=[NH+][CH-]1
0.0, 1.3 ± 0.4, 12.0 ± 0.4, 20.8 ± 0.4, 22.6 ± 0.4

NC1=CC/1=N\CCl < C=NC1=C(N)C1Cl < C/N=C1C(N)=C/1Cl < C/N=C1\C(=N)C1Cl
0.0, 3.5 ± 0.5, 5.8 ± 0.5, 13.3 ± 0.5

CC(=O)C(=C=O)CCl < O=C1CC(O)=C1CCl < C=C(O)C(=C=O)CCl
0.0, 9.4 ± 0.6, 15.2 ± 0.6

N#C/C=C\C#CCl < ClC1=C=CC=C=N1 < C#C/N=C(/Cl)C#C
0.0, 31.5 ± 2.1, 36.4 ± 2.1

C/N=C(\C=C=C(O)O)C(C)=S < C/N=C(/C=C=C(O)O)C(C)=S < CC(=S)/C(C=C=C(C)O)=N\O < CC(=S)/C(=C/C#CO)N(C)O < CC(=S)C1C=C=C(O)ON1C
0.0, 0.6 ± 0.8, 18.3 ± 0.8, 47.9 ± 0.8, 51.1 ± 0.8

C[C@H]1O[C@H](N)SC1=O < CC(OC=N)C(=O)S < C[C@H]1OC=N[C@@]1(O)S < CC(OC=N)C(O)=S < CC(O)C(=O)SC=N < C/C(OC=N)=C(\O)S < C/C=C(\S)ONC=O
0.0, 8.3 ± 0.6, 9.2 ± 0.6, 11.2 ± 0.6, 11.8 ± 0.6, 28.9 ± 0.6, 55.6 ± 0.6